Isomers by computed energy, kcal/mol (gas phase, no zero-point energy; best shapes found; machine-learned potential, ±0.6 kcal/mol)

isomer,energy
C=C1CN/C(=C/C#N)C1,0
C=C1CC(=N)C(=C=N)C1,21
C=C1CN=C(C=C=N)C1,21
C=C1CNC(=C=C=N)C1,38

isomer,energy
CC1=CC(N)SC1,0
C=C(C)CSC=N,15
C[C@]12CS[C@H](C1)N2,15
CC1(CS)CC=N1,24